Lowest calculated barriers found (electronic energies, gas phase; products apart; closed-shell steps only; from a machine-learned potential, ±2 kJ/mol)

Start: CC(=O)C(O)C(F)F
→ C/C(O)=C(\O)C(F)F: Ea = 296 kJ/mol, ΔE = 53 kJ/mol
→ CC(=O)/C(O)=C/F.F: Ea = 298 kJ/mol, ΔE = 64 kJ/mol
→ C=C(O)C(O)C(F)F: Ea = 308 kJ/mol, ΔE = 53 kJ/mol
→ CC(=O)/C(O)=C\F.F: Ea = 312 kJ/mol, ΔE = 72 kJ/mol
→ CC(=O)C(F)C=O.F: Ea = 315 kJ/mol, ΔE = 67 kJ/mol
→ C.O=CC(F)F.[C-]#[O+]: Ea = 321 kJ/mol, ΔE = 105 kJ/mol
→ CC(=O)[OH+][CH-]C(F)F: Ea = 337 kJ/mol, ΔE = 307 kJ/mol
→ CC=O.O=CC(F)F: Ea = 453 kJ/mol, ΔE = 115 kJ/mol
→ CC(=O)OCC(F)F: Ea = 473 kJ/mol, ΔE = -37 kJ/mol